Isomers by computed energy, kcal/mol (electronic energies, gas phase; best shapes found; from a machine-learned potential)

isomer,energy
CCC1=C(C=O)CCC1C=O,0.0
C/C=C(C=O)\C(=C/C=O)CC,10.9 ± 0.4
CC[C@@]12C(=C=O)CC[C@@H]1[C@@H]2O,21.2 ± 0.4
CC[C@@]12C(=O)[C@@H]1CC/C2=C/O,29.0 ± 0.4
CC=C=C(C=O)CC/C=C/O,34.7 ± 0.4

isomer,energy
O=C(S)C(F)COCCl,0.0
OC(=S)C(F)COCCl,3.7 ± 0.6
O/C(S)=C(\F)COCCl,16.8 ± 0.6

isomer,energy
CBCOCC,0.0
CBCCOC,0.8 ± 0.4
C[BH2-]C/C=[O+]/C,24.6 ± 0.4

isomer,energy
C1=CC2C=CCN2C=C1,0.0
C=C=CC1C=CCN=C1,24.6 ± 0.6
C#CCN1C=CC=CC1,31.3 ± 0.6
C#CCN1[C@@H]2C=CC[C@@H]21,47.0 ± 0.6
C1=C[C@@H]2CN3CC2=C[C@@H]13,92.7 ± 2.1